Isomers by computed energy, kJ/mol (gas phase, no zero-point energy; best shapes found; from a machine-learned potential, ±3 kJ/mol)

| isomer | energy |
|---|---|
| C=C1C[C@@H](O)C(=S)C[C@H]1C | 0 |
| C=C1SC/C(=C\C)CC1O | 28 |
| C=C(C=O)SC/C(C)=C\C | 73 |
| C#CC(O)C/C(=C/C)CS | 185 |
| C/C=C1\C[S+]=C(C)C([O-])C1 | 246 |